Loss of isocyanic acid, calculated barrier and reaction energy (gas phase, no zero-point energy; products apart; closed-shell steps only; from a machine-learned potential)

barrier, reaction energy in kJ/mol
N#COC(N)(N)O | N=C=O.NC(N)=O | 10 ± 2 | -132 ± 2
S=C=C1NC2(NO2)S1 | N=C1SC1=S.N=C=O | 73 ± 9 | -264 ± 2
CN1CNC(N=S)(OC#N)C1 | CN1C=C(N=S)NC1.N=C=O | 75 ± 9 | -103 ± 9
COC(N)(S)N=C=O | COC(N)=S.N=C=O | 88 ± 2 | -37 ± 2
CCC(=O)C(C)C(=N)O | C/C=C(\O)CC.N=C=O | 149 ± 3 | 61 ± 3
CCC(C)/C(=C\O)C(N)=O | CCC(C)/C=C\O.N=C=O | 298 ± 3 | 74 ± 3
C/N=C/C(C)C(N)=O | CC/C=N/C.N=C=O | 363 ± 2 | 75 ± 2